Easiest reactions found, calculated (gas phase, electronic energies; reactants and products apart; closed-shell steps only)

From CON(C)[C@]1(C)CPC[C@@H]1C
- C=N[C@]1(C)CPC[C@@H]1C.CO: barrier 240 ± 3 kJ/mol, ΔE = -71 ± 3 kJ/mol
From C=C/C(CBr)=[O+]\COC
- C[O+]1CC=C(CBr)OC1: barrier 75 ± 3 kJ/mol, ΔE = 14 ± 3 kJ/mol
- C=[O+]CO/C(=C\C)CBr: barrier 141 ± 3 kJ/mol, ΔE = 68 ± 3 kJ/mol
From C=C(N)C(C)F.CC1=CC1(C)F
- C[C@H](F)C(=N)C[C@]1(C)C[C@@]1(C)F: barrier 135 ± 4 kJ/mol, ΔE = -170 ± 4 kJ/mol
- C=C(N[C@H]1[C@H](C)[C@@]1(C)F)[C@H](C)F: barrier 187 ± 4 kJ/mol, ΔE = -139 ± 4 kJ/mol
- C[C@H](F)[C@H](N)CCC1=C[C@]1(C)F: barrier 370 ± 4 kJ/mol, ΔE = -73 ± 4 kJ/mol
From CC=C=C(O)C(=S)C=O
- CC#C/C(O)=C(\S)C=O: barrier 142 ± 3 kJ/mol, ΔE = -28 ± 3 kJ/mol
- C/C=C1/C(=O)C(=S)C1O: barrier 204 ± 3 kJ/mol, ΔE = -22 ± 3 kJ/mol
From C[C@H](P)[C@@]1(N)OP1
- CC(P)/C(N)=[PH+]/[O-]: barrier 78 ± 2 kJ/mol, ΔE = -22 ± 2 kJ/mol
- CC(P)C(=[NH2+])O[PH-]: barrier 121 ± 2 kJ/mol, ΔE = 61 ± 2 kJ/mol
From C=C(C)OC#CNCC
- CCNC1=[C-][O+]=C(C)C1: barrier 154 ± 3 kJ/mol, ΔE = 55 ± 3 kJ/mol
- C=C=C.CCNC=C=O: barrier 195 ± 3 kJ/mol, ΔE = 25 ± 3 kJ/mol
- C=C(C)O[C]/C=N\CC: barrier 307 ± 3 kJ/mol, ΔE = 96 ± 3 kJ/mol
From CCCC(C)CSS
- C=C(C)CCC.SS: barrier 249 ± 3 kJ/mol, ΔE = 96 ± 2 kJ/mol
- CCCC(C)C=S.S: barrier 302 ± 2 kJ/mol, ΔE = 97 ± 2 kJ/mol
- C.CCCC1CS1=S: barrier 355 ± 2 kJ/mol, ΔE = 127 ± 2 kJ/mol
- CC1CS1=S.CCC: barrier 370 ± 2 kJ/mol, ΔE = 139 ± 2 kJ/mol
- C=CCCC.CSS: barrier 370 ± 9 kJ/mol, ΔE = 106 ± 2 kJ/mol
- CCCCC(C)SS: barrier 376 ± 2 kJ/mol, ΔE = -4 ± 2 kJ/mol
- C/C=C/CC.CSS: barrier 456 ± 3 kJ/mol, ΔE = 97 ± 2 kJ/mol
From C[C@H]1SC[C@@H]2C[C@@]21O
- C[C@H]1CS[C@H](C)C1=O: barrier 283 ± 2 kJ/mol, ΔE = -91 ± 2 kJ/mol
- CC1SCCCC1=O: barrier 287 ± 2 kJ/mol, ΔE = -90 ± 2 kJ/mol
- CC1=C(O)C(C)CS1: barrier 319 ± 9 kJ/mol, ΔE = -48 ± 2 kJ/mol
- C[C@H]1SC[C@@H]2C=C21.O: barrier 353 ± 2 kJ/mol, ΔE = 205 ± 2 kJ/mol
- CCSCC1CC1=O: barrier 404 ± 2 kJ/mol, ΔE = 104 ± 2 kJ/mol